Easiest reactions found, calculated (electronic energies, gas phase; products apart; closed-shell steps only; from a machine-learned potential)

{
 "reactant": "CCSS[SiH2]S",
 "reactions_kj_mol": [
  {
   "product": "CCS[SH+][SiH2][S-]",
   "barrier": 172,
   "reaction_energy": 134,
   "error": 2,
   "type": "[1,3] hydrogen shift"
  },
  {
   "product": "CC[S+]1S[SiH]1[S-].[H][H]",
   "barrier": 200,
   "reaction_energy": 97,
   "error": 2,
   "type": "loss of hydrogen"
  },
  {
   "product": "CCS[SiH](S)S",
   "barrier": 252,
   "reaction_energy": -87,
   "error": 2
  },
  {
   "product": "C=C.S[SiH2]SS",
   "barrier": 261,
   "reaction_energy": 119,
   "error": 2,
   "type": "loss of ethylene"
  }
 ]
}


{
 "reactant": "CC/C(C)=C(/C)N(C)CO",
 "reactions_kj_mol": [
  {
   "product": "C=O.CCC(C)/C(C)=N/C",
   "barrier": 131,
   "reaction_energy": 44,
   "error": 3,
   "type": "loss of formaldehyde"
  },
  {
   "product": "C=O.CC/C(C)=C(/C)NC",
   "barrier": 164,
   "reaction_energy": 67,
   "error": 3,
   "type": "loss of formaldehyde"
  }
 ]
}


{
 "reactant": "O=NC(F)(F)C1CO1",
 "reactions_kj_mol": [
  {
   "product": "O=NOCC=C(F)F",
   "barrier": 181,
   "reaction_energy": -24,
   "error": 2
  },
  {
   "product": "O=CCC(F)(F)N=O",
   "barrier": 258,
   "reaction_energy": -101,
   "error": 9
  },
  {
   "product": "CC(=O)C(F)(F)N=O",
   "barrier": 261,
   "reaction_energy": -100,
   "error": 9
  },
  {
   "product": "O=N[C@@]1(F)OC[C@@H]1F",
   "barrier": 340,
   "reaction_energy": -16,
   "error": 9
  },
  {
   "product": "F.O=N/C(F)=C1/CO1",
   "barrier": 364,
   "reaction_energy": 111,
   "error": 2,
   "type": "loss of hydrogen fluoride"
  }
 ]
}


{
 "reactant": "C[C@@]1(N)[C@H](F)[C@H]2C[C@]21Cl",
 "reactions_kj_mol": [
  {
   "product": "C[C@]1(N)C(CCl)=C[C@H]1F",
   "barrier": 243,
   "reaction_energy": -33,
   "error": 9
  },
  {
   "product": "C/C(N)=C(/Cl)C/C=C/F",
   "barrier": 248,
   "reaction_energy": -64,
   "error": 9
  },
  {
   "product": "C=C(N)[C@H](F)[C@H]1C[C@@H]1Cl",
   "barrier": 265,
   "reaction_energy": -28,
   "error": 3
  }
 ]
}


{
 "reactant": "C=N/C(N)=C(\\C)F",
 "reactions_kj_mol": [
  {
   "product": "CC1(F)CN=C1N",
   "barrier": 136,
   "reaction_energy": -17,
   "error": 2,
   "type": "ring closure (ring of 4)"
  },
  {
   "product": "C=C(F)/C(N)=N\\C",
   "barrier": 158,
   "reaction_energy": -6,
   "error": 2,
   "type": "[1,5] hydrogen shift"
  },
  {
   "product": "C=C=C(N)N=C.F",
   "barrier": 308,
   "reaction_energy": 135,
   "error": 2,
   "type": "loss of hydrogen fluoride"
  }
 ]
}


{
 "reactant": "C=C=C=C(CCl)C(C)P",
 "reactions_kj_mol": [
  {
   "product": "C=C(C#CCCl)C(C)P",
   "barrier": 226,
   "reaction_energy": -26,
   "error": 3,
   "type": "[1,5] shift of a group"
  },
  {
   "product": "C=CC#CCCl.C=CP",
   "barrier": 230,
   "reaction_energy": 89,
   "error": 3
  },
  {
   "product": "CC#C/C(=C/Cl)C(C)P",
   "barrier": 256,
   "reaction_energy": -46,
   "error": 3,
   "type": "[1,5] hydrogen shift"
  },
  {
   "product": "CC#C/C(CCl)=C(/C)P",
   "barrier": 259,
   "reaction_energy": -52,
   "error": 3,
   "type": "[1,5] hydrogen shift"
  }
 ]
}